Easiest reactions found, calculated (electronic energies, gas phase; products apart; closed-shell steps only)

**CC=C=C(OCC)N(C)Br**
- C/C=C\C(=O)N(C)Br.C=C: activation energy 42 ± 1 kcal/mol, reaction energy -16 ± 1 kcal/mol
- C/C=C/C(=O)N(C)Br.C=C: activation energy 42 ± 1 kcal/mol, reaction energy -18 ± 1 kcal/mol
- C/C=C(\CC)C(=O)N(C)Br: activation energy 59 ± 1 kcal/mol, reaction energy -43 ± 1 kcal/mol
- CC.CC#CC(=O)N(C)Br: activation energy 62 ± 2 kcal/mol, reaction energy -7 ± 1 kcal/mol
- C=C.CC=C=C(O)N(C)Br: activation energy 68 ± 1 kcal/mol, reaction energy 20 ± 1 kcal/mol
- C[C@@H]1C=C(N(C)Br)O[C@H]1C: activation energy 99 ± 1 kcal/mol, reaction energy -34 ± 1 kcal/mol

* * *

**CNC/C=C(\COC)C(C)=N**
- C=C(CCNC)C(C)=N.C=O: activation energy 50 ± 1 kcal/mol, reaction energy 10 ± 1 kcal/mol
- C[NH2+]C/[C-]=C(\COC)C(C)=N: activation energy 65 ± 1 kcal/mol, reaction energy 61 ± 1 kcal/mol
- CC#N.CNC/C=C\COC: activation energy 102 ± 1 kcal/mol, reaction energy 11 ± 1 kcal/mol
- C.CNC/C=C(/C#N)COC: activation energy 102 ± 1 kcal/mol, reaction energy 7 ± 1 kcal/mol

* * *

**C=C(CC)CNCC**
- C=C(C)CC.CC=N: activation energy 56 ± 1 kcal/mol, reaction energy 10 ± 1 kcal/mol
- CCN1CC1(C)CC: activation energy 72 ± 1 kcal/mol, reaction energy 7 ± 1 kcal/mol
- C.C=NCC(=C)CC: activation energy 87 ± 2 kcal/mol, reaction energy 17 ± 1 kcal/mol
- CC[C@@]1(C)CN[C@H]1C: activation energy 95 ± 1 kcal/mol, reaction energy 0 ± 1 kcal/mol
- CCC1CCCNC1: activation energy 109 ± 1 kcal/mol, reaction energy -19 ± 1 kcal/mol